Computed reactant, transition state and product (electronic energies, gas phase; ±3 kJ/mol)

CC1C=NC(=O)C(=O)C1=O → CC1C=NC(=O)C1=O.[C-]#[O+] (loss of carbon monoxide)

15
reactant, positions in Å
C -1.55 0.55 0.25
C -0.66 -0.40 -0.57
C 0.32 0.37 -1.42
N 1.42 0.88 -1.02
C 1.76 0.68 0.33
O 2.28 1.52 1.00
C 1.43 -0.71 0.90
O 2.12 -1.27 1.70
C 0.11 -1.31 0.37
O -0.27 -2.40 0.71
H -2.08 1.23 -0.41
H -2.27 -0.02 0.82
H -0.94 1.15 0.94
H -1.29 -1.03 -1.20
H 0.06 0.52 -2.47

15
transition state, 191 kJ/mol above the reactant
C -1.23 0.86 0.72
C -0.78 -0.08 -0.37
C 0.09 0.33 -1.46
N 1.31 0.71 -1.21
C 1.59 0.51 0.15
O 2.29 1.18 0.85
C 0.88 -0.74 0.69
O 0.77 -1.10 1.85
C 0.76 -1.82 -0.33
O 0.56 -2.80 -0.86
H -2.20 1.28 0.48
H -1.31 0.32 1.67
H -0.52 1.68 0.87
H -1.54 -0.80 -0.65
H -0.21 0.21 -2.49

15
product, -34 kJ/mol relative to the reactant
C -1.68 0.99 0.72
C -0.64 0.12 0.03
C 0.05 0.78 -1.14
N 1.34 0.84 -1.14
C 1.80 0.22 0.07
O 2.94 0.04 0.36
C 0.56 -0.19 0.90
O 0.58 -0.62 2.02
C 1.20 -2.75 -1.01
O 1.71 -3.70 -1.33
H -2.52 1.20 0.05
H -2.07 0.48 1.60
H -1.25 1.94 1.04
H -1.09 -0.82 -0.29
H -0.51 1.21 -1.96

Changing bonds at start, saddle and product (Å; atoms numbered as listed): C2-C9 1.52, 2.32, 3.57; C7-C9 1.54, 1.49, 3.26; C2-C7 2.57, 2.08, 1.51


CC(C)NC(=O)C(Cl)C=O → CC(C)N=C=O.O/C=C\Cl

20
reactant, positions in Å
C -1.70 1.86 0.22
C -0.32 1.34 -0.14
C 0.09 1.74 -1.55
N -0.29 -0.11 -0.01
C 0.51 -0.75 0.87
O 1.30 -0.21 1.63
C 0.45 -2.28 0.90
Cl -0.82 -3.02 -0.08
C 1.83 -2.80 0.51
O 2.02 -3.66 -0.31
H -2.45 1.44 -0.44
H -1.73 2.94 0.13
H -1.96 1.59 1.25
H 0.41 1.71 0.58
H 1.08 1.36 -1.79
H -0.62 1.34 -2.28
H 0.10 2.82 -1.64
H -0.90 -0.67 -0.57
H 0.27 -2.55 1.94
H 2.64 -2.30 1.06

20
transition state, 197 kJ/mol above the reactant
C -1.59 1.58 -0.12
C -0.09 1.38 -0.27
C 0.36 1.47 -1.72
N 0.29 0.04 0.23
C 0.34 -0.21 1.46
O 0.32 0.04 2.60
C 0.24 -2.50 1.32
Cl -1.44 -2.53 0.91
C 1.22 -2.46 0.35
O 1.04 -2.02 -0.84
H -2.13 0.83 -0.70
H -1.87 2.57 -0.47
H -1.89 1.48 0.92
H 0.44 2.11 0.33
H 1.44 1.32 -1.80
H -0.14 0.71 -2.32
H 0.12 2.45 -2.12
H 0.54 -0.90 -0.50
H 0.46 -2.83 2.32
H 2.24 -2.70 0.69

20
product, +71 kJ/mol relative to the reactant
C -1.80 1.94 -0.19
C -0.32 1.66 -0.28
C 0.04 0.87 -1.53
N 0.15 0.91 0.90
C -0.28 0.86 2.03
O -0.60 0.73 3.14
C 0.75 -3.26 0.47
Cl -0.65 -2.45 1.09
C 1.85 -2.59 0.12
O 2.06 -1.26 0.17
H -2.36 1.01 -0.16
H -2.13 2.51 -1.06
H -2.04 2.51 0.71
H 0.24 2.60 -0.28
H 1.10 0.66 -1.57
H -0.50 -0.08 -1.53
H -0.25 1.43 -2.41
H 1.28 -0.80 0.52
H 0.68 -4.33 0.40
H 2.70 -3.13 -0.26

Bond lengths, start to saddle to product (Å; atoms in order): N4-H18 1.01, 1.21, 2.08; C5-C7 1.53, 2.29, 4.52; O10-H18 4.19, 1.26, 0.97


C=NN(C(=C)C)C(C)N → C=NN=C(C)C.CC=N

22
reactant, positions in Å
C -1.20 -0.57 -2.37
N -0.01 -0.47 -1.90
N 0.21 0.11 -0.69
C -0.87 0.27 0.24
C -1.49 -0.78 0.79
C -1.28 1.69 0.50
C 1.53 -0.27 -0.16
C 1.94 0.65 0.97
N 1.66 -1.65 0.27
H -2.09 -0.26 -1.85
H -1.28 -0.99 -3.37
H -1.21 -1.79 0.53
H -2.31 -0.64 1.48
H -2.11 1.74 1.19
H -1.56 2.17 -0.44
H -0.44 2.26 0.91
H 2.20 -0.14 -1.01
H 2.95 0.40 1.28
H 1.28 0.52 1.83
H 1.90 1.69 0.65
H 1.38 -2.27 -0.47
H 1.08 -1.83 1.08

22
transition state, 160 kJ/mol above the reactant
C -1.02 -0.74 -2.84
N -0.27 -0.70 -1.81
N -0.41 0.47 -1.05
C -0.99 0.27 0.13
C -1.27 -0.99 0.70
C -1.23 1.53 0.92
C 1.79 -0.23 0.02
C 2.06 0.78 1.08
N 1.33 -1.40 0.34
H -1.73 0.04 -3.07
H -0.92 -1.59 -3.50
H -1.43 -1.84 0.05
H -1.82 -1.00 1.64
H -1.99 1.36 1.69
H -1.57 2.32 0.26
H -0.33 1.88 1.42
H 2.14 -0.05 -0.99
H 3.09 0.67 1.41
H 1.41 0.60 1.93
H 1.92 1.79 0.70
H 1.16 -1.97 -0.48
H 0.33 -1.34 0.91

22
product, -2 kJ/mol relative to the reactant
C -0.58 -0.80 -2.99
N -0.65 -0.89 -1.72
N -1.05 0.33 -1.14
C -1.49 0.22 0.06
C -1.65 -1.04 0.85
C -1.87 1.50 0.75
C 2.10 -0.08 0.21
C 3.10 0.63 1.05
N 1.67 -1.24 0.51
H -0.82 0.12 -3.51
H -0.27 -1.68 -3.54
H -1.43 -1.92 0.26
H -2.67 -1.10 1.23
H -2.92 1.47 1.03
H -1.69 2.35 0.10
H -1.30 1.61 1.67
H 1.74 0.45 -0.68
H 3.98 0.88 0.47
H 3.38 0.01 1.90
H 2.68 1.58 1.42
H 0.99 -1.54 -0.19
H -0.98 -1.01 1.71

Changing bonds at start, saddle and product (Å; atoms numbered as listed): N3-C7 1.47, 2.55, 3.44; N9-H22 1.01, 1.15, 2.91; C5-H22 2.79, 1.65, 1.09